Calculated start, saddle point and product (gas phase, electronic energies; from a machine-learned potential, ±0.7 kcal/mol)

C#CCC(=O)Cl.C=C[O-] → C#C/C=C(/[O-])Cl.CC=O (hydrogen transfer between molecules)

Start (Å)
C -0.754 0.180 -0.694
C -1.491 1.040 0.268
O -2.262 0.702 1.102
Cl -1.060 2.795 0.141
C -0.687 0.693 -2.049
C -0.617 1.084 -3.189
H -1.231 -0.800 -0.669
H 0.328 0.033 -0.283
H -0.529 1.443 -4.182
C 0.936 -1.718 1.871
C 1.825 -0.810 1.370
O 1.811 -0.207 0.230
H 0.071 -2.045 1.308
H 1.083 -2.110 2.869
H 2.665 -0.559 2.043

Saddle point (Å), 6.0 kcal/mol above the start
C -0.857 0.513 -0.038
C -0.593 1.793 0.597
O -0.566 2.051 1.759
Cl -0.060 3.100 -0.579
C -1.310 0.485 -1.402
C -1.665 0.392 -2.553
H -1.447 -0.110 0.631
H 0.259 -0.093 0.037
H -1.976 0.332 -3.565
C 1.498 -1.114 0.166
C 1.197 -1.532 1.477
O 0.341 -2.366 1.829
H 1.193 -1.752 -0.658
H 2.391 -0.515 0.024
H 1.734 -0.968 2.271

Product (Å), -23.8 kcal/mol from the start
C -1.392 0.921 0.283
C -0.335 1.559 0.896
O 0.046 1.611 2.046
Cl 0.755 2.516 -0.352
C -1.654 0.865 -1.098
C -1.915 0.746 -2.280
H -2.048 0.384 0.954
H 0.600 -0.850 -0.782
H -2.138 0.700 -3.315
C 1.470 -1.085 -0.166
C 1.002 -1.594 1.159
O 1.216 -2.720 1.565
H 2.106 -1.821 -0.653
H 1.992 -0.137 -0.029
H 0.435 -0.876 1.770

Bond lengths, start to saddle to product (Å; atoms in order): C1-H8 1.17, 1.27, 2.87; H8-C10 2.84, 1.61, 1.09


O=C(Cl)Cc1ccccc1.[CH2-]C#N → CC#N.[O-]/C(Cl)=C\c1ccccc1 (hydrogen transfer between molecules)

Start (Å)
C 0.673 0.694 1.005
C 1.152 2.087 0.992
O 1.213 2.883 0.115
Cl 1.604 2.635 2.683
C 0.667 -0.025 -0.317
C -0.228 -1.087 -0.476
C -0.241 -1.825 -1.655
C 0.631 -1.513 -2.692
C 1.521 -0.456 -2.541
C 1.539 0.282 -1.361
H 1.211 0.136 1.770
H -0.402 0.757 1.405
H -0.920 -1.340 0.320
H -0.944 -2.640 -1.758
H 0.614 -2.083 -3.612
H 2.203 -0.201 -3.342
H 2.227 1.111 -1.264
C -2.286 0.663 2.100
C -2.564 -0.705 1.995
N -2.693 -1.865 1.843
H -2.934 1.301 1.507
H -2.138 1.015 3.118

Saddle point (Å), 0.3 kcal/mol above the start
C 0.654 0.761 0.984
C 1.069 2.150 0.905
O 1.063 2.933 0.009
Cl 1.527 2.785 2.584
C 0.642 -0.013 -0.301
C -0.237 -1.094 -0.420
C -0.249 -1.871 -1.574
C 0.611 -1.584 -2.628
C 1.486 -0.508 -2.519
C 1.499 0.271 -1.368
H 1.174 0.246 1.788
H -0.492 0.811 1.421
H -0.919 -1.328 0.388
H -0.942 -2.698 -1.646
H 0.598 -2.188 -3.526
H 2.161 -0.273 -3.332
H 2.175 1.112 -1.300
C -2.068 0.755 2.120
C -2.518 -0.582 2.101
N -2.789 -1.719 2.020
H -2.709 1.433 1.562
H -1.847 1.118 3.121

Product (Å), -34.1 kcal/mol from the start
C 1.050 -0.042 1.336
C 1.161 1.319 1.494
O 1.187 2.289 0.770
Cl 1.212 1.746 3.399
C 0.928 -0.666 0.041
C 0.745 -2.063 -0.041
C 0.607 -2.713 -1.258
C 0.645 -1.998 -2.454
C 0.825 -0.618 -2.396
C 0.964 0.041 -1.181
H 1.042 -0.662 2.217
H -1.462 1.015 0.791
H 0.711 -2.635 0.878
H 0.464 -3.786 -1.275
H 0.540 -2.503 -3.404
H 0.858 -0.041 -3.311
H 1.107 1.111 -1.152
C -1.872 1.971 1.110
C -3.330 1.922 1.141
N -4.486 1.900 1.160
H -1.535 2.741 0.424
H -1.478 2.193 2.099

Bond lengths, start to saddle to product (Å; atoms in order): C1-H12 1.15, 1.23, 2.78; H12-C18 2.01, 1.73, 1.09


CSC1=CCC(O)OC=N1 → CS/C(CCC=O)=N/C=O

Start (Å)
C -3.027 1.243 0.489
S -1.423 2.022 0.727
C -0.320 0.850 -0.012
C 1.005 1.095 0.035
C 1.999 0.137 -0.539
C 1.780 -1.263 0.036
O 1.547 -1.256 1.397
O 0.726 -1.942 -0.669
C -0.441 -1.349 -0.940
N -0.934 -0.205 -0.675
H -3.235 1.103 -0.566
H -3.743 1.941 0.920
H -3.086 0.293 1.010
H 1.352 1.990 0.532
H 1.938 0.077 -1.628
H 3.008 0.452 -0.280
H 2.632 -1.912 -0.137
H 1.026 -0.466 1.597
H -1.062 -2.042 -1.496

Saddle point (Å), 30.9 kcal/mol above the start
C -3.056 1.232 0.440
S -1.430 1.925 0.762
C -0.373 0.730 0.070
C 1.006 0.912 0.341
C 1.984 0.131 -0.505
C 1.976 -1.242 0.172
O 1.725 -1.179 1.418
O 0.644 -2.012 -0.670
C -0.423 -1.408 -0.985
N -0.952 -0.249 -0.622
H -3.205 1.104 -0.626
H -3.762 1.956 0.840
H -3.171 0.280 0.948
H 1.287 1.897 0.698
H 1.739 0.079 -1.564
H 2.986 0.549 -0.401
H 2.675 -1.998 -0.174
H 1.162 0.041 1.311
H -1.067 -1.979 -1.654

Product (Å), -3.0 kcal/mol from the start
C -3.140 1.233 0.419
S -1.510 1.831 0.872
C -0.497 0.608 0.131
C 0.963 0.852 0.438
C 1.978 0.027 -0.338
C 2.390 -1.240 0.381
O 2.381 -1.338 1.582
O 0.023 -2.351 -0.512
C -0.441 -1.421 -1.130
N -1.032 -0.304 -0.574
H -3.231 1.180 -0.662
H -3.847 1.954 0.823
H -3.314 0.253 0.851
H 1.140 1.918 0.287
H 1.655 -0.200 -1.353
H 2.899 0.608 -0.444
H 2.762 -2.060 -0.252
H 1.104 0.661 1.504
H -0.538 -1.441 -2.225

Bond lengths, start to saddle to product (Å; atoms in order): C6-O8 1.44, 1.75, 2.76; O7-H18 0.97, 1.35, 2.37; C4-H18 2.21, 1.31, 1.09